Calculated reactions, lowest barriers found (gas phase, electronic energies; reactants and products apart; from a machine-learned potential)

**C=C[C@@H]1C=CCN[C@@]1(O)F**

| product | reaction energy (kcal/mol) | barrier (kcal/mol) | kind |
|---|---|---|---|
| C=CC1C=CCNC1=O.F | -2.8 ± 0.7 | 21.3 ± 0.7 | loss of hydrogen fluoride |
| C=CC1C=CCN=C1O.F | 6.4 ± 0.7 | 38.7 ± 0.7 | loss of hydrogen fluoride |
| C=CC(/C=C\CN)C(=O)F | 6.9 ± 0.7 | 39.2 ± 0.7 |  |
| C/C=C/C=C\CNC(=O)F | -11.8 ± 0.7 | 45.9 ± 0.7 |  |

**C=C=C1NC1(N)Br**

| product | reaction energy (kcal/mol) | barrier (kcal/mol) | kind |
|---|---|---|---|
| Br.C=C=C1N=C1N | 13.8 ± 0.5 | 22.7 ± 0.6 | loss of hydrogen bromide |
| C=C=C([NH-])C(=[NH2+])Br | 6.2 ± 0.6 | 25.2 ± 0.5 | ring opening |
| Br.C=C=C1NC1=N | 21.0 ± 0.5 | 28.1 ± 0.5 | loss of hydrogen bromide |
| C=C=C(Br)C(=N)N | -37.3 ± 0.5 | 31.3 ± 2.1 |  |
| C=C=C/N=C(/N)Br | -33.7 ± 0.5 | 66.5 ± 0.5 |  |

**COC(=O)SC.OP1CC=C1Cl**

| product | reaction energy (kcal/mol) | barrier (kcal/mol) | kind |
|---|---|---|---|
| COC(O)(OP1CC=C1Cl)SC | 8.9 ± 0.8 | 37.7 ± 0.9 | addition |
| COC(=O)OP1CC=C1Cl.CS | 3.0 ± 0.8 | 50.1 ± 0.9 |  |
| COC(O)(SC)C1=C(Cl)P(O)C1 | 3.8 ± 0.8 | 73.2 ± 0.9 | addition |

**CC#CN=S**

| product | reaction energy (kcal/mol) | barrier (kcal/mol) | kind |
|---|---|---|---|
| C=CC#[N+][S-] | -32.1 ± 2.0 | 38.4 ± 2.0 | [1,2] hydrogen shift |
| C=C=C=NS | -7.9 ± 2.0 | 49.7 ± 2.0 | [1,5] hydrogen shift |
| CC(=S)C#N | -57.1 ± 2.0 | 50.6 ± 2.1 | [1,3] shift of a group |
| CC1=NC1=S | -28.4 ± 2.0 | 63.5 ± 2.1 |  |